Lowest calculated barriers found (electronic energies, gas phase; relative to separate molecules; machine-learned potential, ±0.04 eV)

reactant: C[C-]1[S+]2OC12F.FC1CN=NC1
product: C=C1SO[C@]1(F)N1C[C@H](F)CN1
barrier: 1.70 eV
reaction energy: -0.86 eV

reactant: C[C-]1[S+]2OC12F.FC1CN=NC1
product: C[C@]1(N2C[C@@H](F)C=N2)SO[C@@H]1F
barrier: 1.75 eV
reaction energy: -1.15 eV